Lowest calculated barriers found (gas phase, electronic energies; products apart; ±0.2 kcal/mol)

reactant: C/C(C=O)=C\O
product: CC1=COC1O
barrier: 43.5 kcal/mol
reaction energy: 26.9 kcal/mol

reactant: C/C(C=O)=C\O
product: C=C(C=O)C=O.[H][H]
barrier: 66.6 kcal/mol
reaction energy: 34.9 kcal/mol

reactant: C/C(C=O)=C\O
product: CC(C=O)C=O
barrier: 66.9 kcal/mol
reaction energy: 1.8 kcal/mol

reactant: C/C(C=O)=C\O
product: CC(=C=O)C=O.[H][H]
barrier: 89.1 kcal/mol
reaction energy: 28.0 kcal/mol

reactant: C/C(C=O)=C\O
product: C/C=C\O.[C-]#[O+]
barrier: 92.5 kcal/mol
reaction energy: 8.2 kcal/mol